Loss of ethylene: 6 computed examples (gas phase, electronic energies; products apart; closed-shell steps only)

(barrier, reaction energy; kcal/mol)
CCO/C=C(\C=S)SNC>>C=C.CNSC(C=O)C=S  49.7 ± 0.7  18.4 ± 0.7
C=C=C=NCC>>C=C.C=CC#N  33.6 ± 0.4  -16.9 ± 0.4
CCC(O)(Cl)C#C/C=C/S>>C=C.OC(Cl)=C=C/C=C/S  64.4 ± 0.7  33.7 ± 0.7
CCC(=O)OC(CC)N=S>>C=C.CCC(=O)O/C=N/S  39.1 ± 2.1  14.1 ± 2.1
CCO/C(CC)=N/S>>C=C.CCC(=O)NS  49.2 ± 0.6  10.1 ± 0.6
C=C1CCC1(CC)CBr>>C=C.CC1=C(CBr)CC1  62.8 ± 0.6  26.6 ± 0.6